Isomers, calculated energies in kcal/mol (electronic energies, gas phase; best shapes found; ±0.7 kcal/mol)

C=COC(CC)C(=O)NC  0.0
CCC1OCCO/C1=N\C  12.4
C=NC(=O)C(CC)OCC  15.0
C=COC(CC)/C(O)=N/C  15.5
CCC(C#N)OCCOC  20.2
C=CO/C(=N\C)C(O)CC  21.0
CCC(/C=N/C)OCC=O  24.2